Calculated barriers (electronic energies, gas phase; from a machine-learned potential, ±2 kJ/mol)

{"reactant": "C[Si@H]1C[C@@H]1C(=O)SS", "reactions_kj_mol": [{"product": "C[Si@H]1C[C@@H]1C(=S)OS", "barrier": 201, "type": "[1,3] shift of a group"}, {"product": "C=[SiH]C/C=C(/O)SS", "barrier": 240}, {"product": "C/[SiH]=C/C=C(\\O)SS", "barrier": 242}, {"product": "C[SiH]1C/C1=C(/O)SS", "barrier": 279, "type": "[1,3] hydrogen shift"}]}